Computed reactions, easiest found (electronic energies, gas phase; reactants and products apart; closed-shell steps only; from a machine-learned potential)

**C=C=C(CO)CCCC**

| product | barrier (kcal/mol) | reaction energy (kcal/mol) |
|---|---|---|
| C=O.CC#CCCCC | 41.6 ± 0.4 | 16.7 ± 0.4 |
| C=C[C@@]1(CO)C[C@H]1CC | 57.6 ± 2.0 | -5.8 ± 0.4 |
| C=CC1(CCCC)CO1 | 69.8 ± 0.4 | -1.6 ± 0.4 |


**C=[BH-][Si]1=CC=[NH+]C1**

| product | barrier (kcal/mol) | reaction energy (kcal/mol) |
|---|---|---|
| C=N/C=C\[SiH]1BC1 | 74.1 ± 0.5 | 26.2 ± 0.5 |


**C=C(C)C(=C)N(C)C(C)O**

| product | barrier (kcal/mol) | reaction energy (kcal/mol) |
|---|---|---|
| C=C(C)/C(C)=N/C.CC=O | 43.0 ± 0.7 | 8.7 ± 0.7 |
| CC1=C(N(C)C(C)O)CC1 | 44.1 ± 0.7 | 7.3 ± 0.7 |
| C/N=C(/C)O.C=C=C(C)C | 77.1 ± 0.7 | 20.2 ± 0.7 |


**CC[C@@H](C)[C@H](O)C(=O)Br**

| product | barrier (kcal/mol) | reaction energy (kcal/mol) |
|---|---|---|
| Br.CCC(C)C=O.[C-]#[O+] | 31.6 ± 0.7 | 20.3 ± 0.7 |
| Br.CCC(C)C(O)=C=O | 40.6 ± 0.6 | 39.2 ± 0.6 |
| Br.CC[C@@H](C)[C@@H]1OC1=O | 46.2 ± 0.7 | 31.1 ± 0.7 |
| CC/C(C)=C\C(=O)Br.O | 75.5 ± 0.6 | 8.3 ± 0.6 |
| C[C@@H]1CC[C@@](O)(Br)[C@H]1O | 84.8 ± 0.6 | -0.9 ± 0.6 |
| CC[C@@H](CBr)[C@H](O)C=O | 85.1 ± 0.6 | 9.5 ± 0.6 |


**C=C1NC/C(=N\C)O1**

| product | barrier (kcal/mol) | reaction energy (kcal/mol) |
|---|---|---|
| C/N=C1\CN=C(C)O1 | 62.0 ± 0.6 | -15.8 ± 0.6 |
| C=C=NC/C(O)=N\C | 66.7 ± 0.6 | 15.7 ± 0.6 |
| C=N[C@@]12CN[C@]1(C)O2 | 89.2 ± 0.6 | 33.6 ± 0.6 |


**C=C1NS1.OC(O)(O)CS**

| product | barrier (kcal/mol) | reaction energy (kcal/mol) |
|---|---|---|
| OC(O)(CS)OCC1NS1 | 61.3 ± 0.7 | -25.2 ± 0.7 |


**CC1CCC(=N)CS1**

| product | barrier (kcal/mol) | reaction energy (kcal/mol) |
|---|---|---|
| C=C(N)CCC(C)=S | 58.0 ± 0.6 | 17.5 ± 0.6 |
| C/C=C/CC(=N)CS | 77.7 ± 2.1 | 18.7 ± 0.6 |
| C[C@@H]1SC[C@@]2(N)C[C@@H]12 | 91.9 ± 2.1 | 14.2 ± 0.6 |
| CSC(C)CCC#N | 98.9 ± 0.6 | 3.1 ± 0.6 |
| CCC(C)SCC#N | 103.2 ± 0.6 | 5.4 ± 0.6 |


**C=C(OC)OC#CCCBr**

| product | barrier (kcal/mol) | reaction energy (kcal/mol) |
|---|---|---|
| C#COC.O=C=CCCBr | 48.1 ± 0.7 | 11.5 ± 0.7 |
| C=C(OC)C(=C=O)CCBr | 63.0 ± 0.7 | -39.7 ± 0.7 |
| CCC(=O)OC#CCCBr | 70.7 ± 0.8 | -35.8 ± 0.7 |